Calculated start, saddle point and product (gas phase, no zero-point energy; ±0.5 kcal/mol)

N=C1N2CCC12F → C=NC(=N)C(=C)F

12
reactant, positions in Å
N -0.633 2.112 1.066
C -0.021 1.167 0.511
N 0.398 0.817 -0.783
C -0.471 -0.354 -1.196
C 0.065 -1.253 -0.059
C 0.780 -0.034 0.460
F 2.031 -0.100 0.931
H -0.613 1.991 2.076
H -0.201 -0.678 -2.194
H -1.528 -0.107 -1.154
H -0.641 -1.733 0.613
H 0.782 -1.981 -0.428

12
transition state, 18.0 kcal/mol above the reactant
N 0.136 2.281 0.872
C 0.144 1.158 0.256
N -0.061 0.928 -1.100
C -0.730 -0.240 -1.261
C 0.282 -1.270 -0.080
C 0.431 -0.168 0.779
F 0.679 -0.323 2.059
H 0.462 2.151 1.827
H -0.682 -0.675 -2.254
H -1.698 -0.378 -0.778
H -0.013 -2.199 0.402
H 0.994 -1.419 -0.880

12
product, -32.4 kcal/mol relative to the reactant
N -0.406 1.628 0.748
C -0.012 0.541 0.214
N -0.095 0.331 -1.182
C -1.159 0.751 -1.739
C 1.126 -1.683 0.420
C 0.621 -0.573 0.943
F 0.655 -0.370 2.273
H -0.231 1.601 1.750
H -1.255 0.651 -2.813
H -1.967 1.216 -1.175
H 1.570 -2.436 1.052
H 1.098 -1.810 -0.649

Changing bonds at start, saddle and product (Å; atoms numbered as listed): N3–C6 1.55, 2.23, 2.42; C4–C5 1.54, 1.87, 3.98